Computed reactant, transition state and product (gas phase, no zero-point energy; machine-learned potential, ±2 kJ/mol)

N#CCN=[N+]=[N-] → N#CC=N.N#N (loss of nitrogen)

Reactant (Å):
C -0.032 -0.403 -0.708
N 0.731 0.816 -0.418
N 0.168 1.569 0.391
N -0.235 2.337 1.117
C -0.226 -1.243 0.481
N -0.388 -1.872 1.437
H 0.547 -0.954 -1.442
H -1.007 -0.175 -1.141

Transition state (Å), 170 kJ/mol above it:
C -0.011 -0.462 -0.731
N 0.822 0.634 -0.592
N -0.175 1.862 0.675
N -0.306 2.733 1.330
C -0.179 -1.375 0.420
N -0.340 -2.051 1.344
H 0.702 -0.923 -1.459
H -0.956 -0.346 -1.271

Product (Å), at -214 kJ/mol:
C 0.130 -1.309 -1.452
N 1.138 -0.912 -2.120
N -1.625 4.545 3.041
N -1.674 5.431 3.686
C 0.194 -2.303 -0.399
N 0.255 -3.099 0.439
H 1.988 -1.383 -1.813
H -0.849 -0.897 -1.662

Changing bonds at start, saddle and product (Å; atoms numbered as listed): C1–H7 1.08, 1.12, 1.89; N2–N3 1.24, 2.03, 8.00; N2–H7 2.05, 1.79, 1.02


C/C=C(\C#N)NC → C=[NH+][C-](C#N)CC ([1,4] hydrogen shift)

Reactant (Å):
C -0.954 1.273 1.572
C -0.507 0.597 0.316
C 0.466 -0.331 0.254
C 1.129 -0.771 1.454
N 1.666 -1.157 2.403
N 0.974 -0.914 -0.905
C 0.246 -0.716 -2.137
H -0.778 2.348 1.515
H -0.429 0.891 2.445
H -2.023 1.129 1.727
H -0.986 0.893 -0.607
H 1.303 -1.854 -0.762
H -0.812 -0.990 -2.055
H 0.709 -1.319 -2.913
H 0.305 0.329 -2.439

Transition state (Å), 213 kJ/mol above it:
C -1.187 0.919 1.339
C -0.456 0.538 0.075
C 0.778 -0.161 0.176
C 1.457 -0.469 1.383
N 2.015 -0.712 2.371
N 1.093 -0.850 -0.942
C 0.147 -0.788 -1.955
H -0.861 1.889 1.715
H -1.035 0.181 2.126
H -2.255 0.984 1.144
H -0.493 1.312 -0.689
H 1.745 -1.614 -0.883
H -0.881 -0.381 -0.899
H 0.205 -1.615 -2.651
H 0.037 0.177 -2.440

Product (Å), at 91 kJ/mol:
C -1.108 1.050 1.388
C -0.694 0.446 0.055
C 0.555 -0.359 0.138
C 1.306 -0.541 1.310
N 1.927 -0.688 2.285
N 1.015 -0.944 -0.986
C 0.507 -0.917 -2.214
H -0.334 1.711 1.774
H -1.283 0.274 2.130
H -2.024 1.627 1.273
H -0.556 1.238 -0.692
H 1.866 -1.478 -0.871
H -1.499 -0.191 -0.337
H 1.028 -1.455 -2.983
H -0.396 -0.365 -2.401

Changing bonds at start, saddle and product (Å; atoms numbered as listed): C7–H13 1.10, 1.53, 2.84; C2–H13 2.87, 1.40, 1.10